Lowest calculated barriers found (electronic energies, gas phase; reactants and products apart; ±0.4 kcal/mol)

reaction, barrier, reaction energy (kcal/mol)
CC(=O)/C=C\C=O.O=CO -> CC(=O)/C=C\C(O)OC=O | 10.3 | -11.4
CC(=O)/C=C\C=O.O=CO -> C/C(O)=C/C(C=O)OC=O | 26.4 | -4.3
CC(=O)/C=C\C=O.O=CO -> C=CC=O.CC(=O)OC=O | 55.1 | 1.3